Computed reactions, easiest found (electronic energies, gas phase; products apart; closed-shell steps only; from a machine-learned potential)

product, barrier, reaction energy (kJ/mol)

COC(C)C(=O)C=S
C=[O+]C(C)/C(O)=C\[S-]	193 ± 9	184 ± 9
C[C@H]1OC[C@H](S)C1=O	256 ± 2	-95 ± 2
COC(C)C(O)=C=S	277 ± 9	53 ± 2
C=CC(=O)C=S.CO	288 ± 2	67 ± 2
CO/C(C)=C(/O)C=S	303 ± 2	-22 ± 2
C.CC(=O)C(=O)C=S	366 ± 9	-2 ± 2

C[C@H](N)[C@@]1(Br)CCS1
Br.CC(N)C1=CCS1	136 ± 2	96 ± 2
Br.C/C(N)=C1\CCS1	136 ± 2	68 ± 2
C/C(N)=C(\Br)CCS	232 ± 9	-7 ± 2
C[C@H]1SCC[C@@]1(N)Br	263 ± 2	-60 ± 2
C=C.CC(N)C(=S)Br	299 ± 9	112 ± 2
C=CC1(Br)CCS1.N	307 ± 2	83 ± 2

C/C=C(/[SiH3])CCC
C=C.C=C([SiH3])CC	253 ± 2	116 ± 2
C/C=C1\CCC[SiH2]1.[H][H]	334 ± 2	60 ± 2
C/C=C\CCC[SiH3]	390 ± 2	8 ± 2
C[C@H]1CCC[C@H]1[SiH3]	410 ± 2	-51 ± 2

CC(S)/C=N\C=N
C#N.CC(S)C=N	254 ± 2	32 ± 2